Calculated reactions (gas phase, no zero-point energy; relative to separate molecules; from a machine-learned potential, ±0.6 kcal/mol)

reactant: C[BH2:3].O=C1NC(=O)[CH:2]=[CH:1]1
product: C[BH:3][CH:1]1C(=O)NC(=O)[CH2:2]1
bonds: broken B3–H4; formed C1–B3, C2–H4
barrier: -2 kcal/mol

reactant: C[BH2:4].O=C1NC(=[O:1])[CH:2]=[CH:3]1
product: C[BH:4][C:2]1=C([OH:1])NC(=O)[CH2:3]1
bonds: broken C2–H5, B4–H6; formed O1–H5, C2–B4, C3–H6
barrier: 73 kcal/mol